Isomers, calculated energies in kJ/mol (electronic energies, gas phase; best shapes found)

CC1CN=C(Cl)C12CC2 < C/C=C/N=C(/Cl)C1CC1 < CC/C=N\C(Cl)=C1CC1
0, 78 ± 3, 143 ± 3

---

C=C(Br)SC(=S)C(C)=N < CC(=C=S)NCC(=S)Br < CC(=N)[C-]1SCC(Br)=[S+]1 < C=C(Br)SC1(S)N=C1C
0, 62 ± 3, 68 ± 9, 113 ± 3

---

C=NC(=C)C(C)N < CC(N)C1=NCC1 < C/C(N)=C1/CCN1
0, 5 ± 2, 21 ± 2

---

C=C(CC)/C(N)=C/Cl < C=C(CC)C(=N)CCl < CC[C@@]1(C)C(=N)[C@@H]1Cl < CC[C@@]1(C)C(=N)[C@H]1Cl < CCC1(C)N/C1=C\Cl
0, 6 ± 2, 95 ± 2, 96 ± 2, 105 ± 2

---

C=CC(C)(O)B(C)C < CB(C)[C@@]1(C)O[C@H]1C < C=C[B-](C)(C)C(C)=[OH+]
0, 26 ± 2, 70 ± 2

---

CCC1=CCSCN1 < C=N/C(=C\CS)CC < C=C/C(CC)=[NH+]\C[S-]
0, 78 ± 2, 152 ± 2